Addition, calculated (electronic energies, gas phase; relative to separate molecules; closed-shell steps only)

(barrier, reaction energy; kJ/mol)
C[SiH](C)N=N.N/C=C(/N)Br>>C[SiH](C)NNC(N)(Br)C=N  102 ± 3  -138 ± 3
C#CC1=NON1.C/N=C(\N)CS>>C=NC(N)(CS)C(=C)C1=NON1  152 ± 4  -136 ± 4
C#C/C=C/C=C.CC[C@@H]1C[C@@H]1Br>>C#CC/C=C\CCC[C@@H]1C[C@@H]1Br  262 ± 4  -66 ± 4
Cl/C=C/C1CN1.ONC1C=C1Br>>ON[C@@H]1[C@@H](Br)[C@@H]1[C@H](Cl)/C=C1\CN1  130 ± 4  -187 ± 4
C=C1NC1=O.O=C1OC=C2ONN12>>O=C1OC(CC2=C([O-])N2)C2=[N+]1NO2  87 ± 4  31 ± 12
C/C(=C\F)N=N.OCC(O)(S)Cl>>C/C(=N/N)[C@@H](F)OC[C@](O)(S)Cl  90 ± 4  -121 ± 4
C/N=C/CF.N=C=C1CC1=O>>C=N[C@@H](CF)C(=N)[C@@H]1CC1=O  137 ± 3  -150 ± 3
C=CCON=S.NC1OCNS1>>C[C@@H](CON=S)N1CO[C@@H](N)S1  221 ± 4  -76 ± 4
C=C1OP1C.SNC1=CCN1>>CP1O[C@@H]1C[C@H]1CN=C1NS  111 ± 3  -197 ± 3
C=CNC=O.O=C=NC(=O)S>>O=CN/C=C/C(=O)/N=C(\O)S  122 ± 3  -64 ± 3
C#CC1=NON1.C/N=C(\N)CS>>C=C(C1=NON1)N(C)C(=N)CS  196 ± 4  -146 ± 4
CC1(C)N=N1.N#CC1BN1>>CC1(C)N=[N+]1[BH-]1NC1C#N  -6 ± 3  -63 ± 3
FC1N=C1CBr.N#COCBr>>N=C(OCBr)N1/C(=C/Br)C1F  132 ± 3  -79 ± 3
C#CC(C)C=C.NN1COC1S>>C=C[C@@H](C)C(=C)S[C@H]1OCN1N  252 ± 4  -150 ± 4
CC1=CSCC1.N=C1OCC1Br>>CC1=CCS[C@@H]1[C@]1(N)OC[C@H]1Br  164 ± 4  -75 ± 4
FC1N=C1CBr.N#COCBr>>N=C(OCBr)N1C(F)=C1CBr  200 ± 4  57 ± 3
C#CC(S)C=N.CC(O)NNP>>C=C(PNN[C@@H](C)O)[C@H](S)C=N  150 ± 4  -166 ± 4
C/N=C/CF.N=C=C1CC1=O>>CNC(CF)C(=N)C1=CC1=O  127 ± 3  -115 ± 3
CCC(=N)P.CCC1C=NC1>>CCC1=CN(C(N)(P)CC)C1  155 ± 3  -41 ± 3
CS/C(N)=C/O.CSC1=COO1>>CS[C@@H]1OO[C@H]1[C@](N)(C=O)SC  103 ± 4  -140 ± 4
C#C/C(S)=C/O.C=C=CC(=N)Cl>>C#C[C@@](S)(C=O)[C@@H](C=C)C(=N)Cl  131 ± 4  -139 ± 4
NCC#C[SiH3].NCSC=S>>NC/C(=C\[SiH3])NCSC=S  204 ± 3  -109 ± 3
C#CC(=N)OC.CC(Cl)=C(O)O>>C=C(C(=N)OC)C(C)(Cl)C(=O)O  82 ± 4  -252 ± 4
C#CC(=S)N=C.NC(O)C=O>>C=NC(=S)/C=C/OC(N)C=O  191 ± 3  -146 ± 3
CC1(S)CC1=O.O=C=C=C=CS>>C[C@@]1(S)C(=O)[C@@H]1[C@@H](S)C#CC=O  230 ± 4  -104 ± 4